Easiest reactions found, calculated (electronic energies, gas phase; products apart; closed-shell steps only)

reactant: CCC1[BH-]([O+](C)CC(C)Br)C1=O
product: CC[C@@H](BOC)C(=O)C[C@@H](C)Br
barrier: 38.6 ± 0.9 kcal/mol
reaction energy: -78.5 ± 0.8 kcal/mol

reactant: CCC1[BH-]([O+](C)CC(C)Br)C1=O
product: CCC=C=O.COBCC(C)Br
barrier: 41.5 ± 2.2 kcal/mol
reaction energy: -51.6 ± 0.8 kcal/mol

reactant: C=CC/N=C(\C)CP
product: C=C(CP)N1CC1C
barrier: 47.8 ± 0.6 kcal/mol
reaction energy: +13.6 ± 0.6 kcal/mol

reactant: C=CC/N=C(\C)CP
product: CC1(CP)C=CCN1
barrier: 75.5 ± 0.6 kcal/mol
reaction energy: -10.2 ± 0.6 kcal/mol

reactant: O=C1CCCC1F
product: F.O=C1C=CCC1
barrier: 60.0 ± 0.5 kcal/mol
reaction energy: +4.1 ± 0.5 kcal/mol

reactant: O=C1CCCC1F
product: OC1=CCCC1F
barrier: 73.9 ± 0.5 kcal/mol
reaction energy: +6.5 ± 0.5 kcal/mol

reactant: O=C1CCCC1F
product: O=C1CCC(F)C1
barrier: 82.0 ± 0.6 kcal/mol
reaction energy: -5.7 ± 0.5 kcal/mol

reactant: O=C1CCCC1F
product: OC1=C(F)CCC1
barrier: 83.4 ± 0.5 kcal/mol
reaction energy: +8.9 ± 0.5 kcal/mol

reactant: O=C1CCCC1F
product: CCCC(F)=C=O
barrier: 84.3 ± 0.5 kcal/mol
reaction energy: +31.8 ± 0.5 kcal/mol

reactant: O=C1CCCC1F
product: C=CCC(F)C=O
barrier: 86.6 ± 0.5 kcal/mol
reaction energy: +21.2 ± 0.5 kcal/mol

reactant: O=C1CCCC1F
product: O=CCC/C=C/F
barrier: 89.4 ± 0.5 kcal/mol
reaction energy: +19.9 ± 0.5 kcal/mol

reactant: O=C1CCCC1F
product: C=CC/C(O)=C\F
barrier: 91.6 ± 2.1 kcal/mol
reaction energy: +29.5 ± 0.5 kcal/mol

reactant: O=C1CCCC1F
product: C=CC(F)C(=C)O
barrier: 93.2 ± 2.1 kcal/mol
reaction energy: +25.8 ± 0.5 kcal/mol

reactant: O=C1CCCC1F
product: O=C1CCC1CF
barrier: 101.4 ± 0.5 kcal/mol
reaction energy: +17.0 ± 0.5 kcal/mol

reactant: CC#C[C@@H]1CC[C@H](Br)C1=O
product: CC1=C=CCCC(Br)C1=O
barrier: 54.9 ± 0.7 kcal/mol
reaction energy: +8.4 ± 0.7 kcal/mol

reactant: CC#C[C@@H]1CC[C@H](Br)C1=O
product: C=C=C1[C@@H]2CC[C@H](Br)[C@]12O
barrier: 60.0 ± 0.7 kcal/mol
reaction energy: +27.1 ± 0.7 kcal/mol

reactant: CC#C[C@@H]1CC[C@H](Br)C1=O
product: Cc1cc2c(o1)C(Br)CC2
barrier: 65.8 ± 0.7 kcal/mol
reaction energy: -25.2 ± 0.7 kcal/mol

reactant: CC#C[C@@H]1CC[C@H](Br)C1=O
product: CC1=C=C2CC[C@H](Br)[C@@H]2O1
barrier: 69.5 ± 0.7 kcal/mol
reaction energy: +37.4 ± 0.7 kcal/mol

reactant: CC#C[C@@H]1CC[C@H](Br)C1=O
product: CC#CC1=C(O)C(Br)CC1
barrier: 75.5 ± 0.7 kcal/mol
reaction energy: -0.3 ± 0.7 kcal/mol

reactant: CC#C[C@@H]1CC[C@H](Br)C1=O
product: CC#CC1CCC(Br)=C1O
barrier: 79.8 ± 0.7 kcal/mol
reaction energy: +7.3 ± 0.7 kcal/mol

reactant: NNC1[CH-][N+]#COC1=O
product: O=C1OC2=N[CH-]C1N[NH2+]2
barrier: 3.1 ± 0.6 kcal/mol
reaction energy: -2.5 ± 0.7 kcal/mol

reactant: NNC1[CH-][N+]#COC1=O
product: O=C=O.[C-]#[N+]/C=C/NN
barrier: 12.2 ± 0.6 kcal/mol
reaction energy: -56.9 ± 0.7 kcal/mol

reactant: NNC1[CH-][N+]#COC1=O
product: C#N.NNC=C=O.[C-]#[O+]
barrier: 32.5 ± 0.7 kcal/mol
reaction energy: -21.2 ± 0.7 kcal/mol

reactant: C=N[C@@H](N)[C@@H](F)CSNCC
product: C/N=C/N.CCNS/C=C\F
barrier: 59.2 ± 0.8 kcal/mol
reaction energy: +15.8 ± 0.8 kcal/mol

reactant: C=N[C@@H](N)[C@@H](F)CSNCC
product: CCNS[C@H]1CN[C@@H](N)[C@H]1F
barrier: 94.1 ± 0.8 kcal/mol
reaction energy: -11.2 ± 0.8 kcal/mol

reactant: CC1=C(Br)CC(F)(C#N)O1
product: Cc1oc(C#N)cc1Br.F
barrier: 54.7 ± 0.7 kcal/mol
reaction energy: -1.8 ± 0.7 kcal/mol

reactant: CC1=C(Br)CC(F)(C#N)O1
product: CC(=O)C1(Br)CC(F)=C=N1
barrier: 80.6 ± 0.8 kcal/mol
reaction energy: +71.4 ± 2.1 kcal/mol

reactant: C/C=C(/[SiH2]N)C(C)C
product: C/C=C\C(C)C.N=[SiH2]
barrier: 75.9 ± 0.6 kcal/mol
reaction energy: +52.7 ± 0.6 kcal/mol

reactant: C/C=C(/[SiH2]N)C(C)C
product: C.C=C/C(=C/C)[SiH2]N
barrier: 78.7 ± 0.6 kcal/mol
reaction energy: +19.4 ± 0.6 kcal/mol

reactant: C/C=C(/[SiH2]N)C(C)C
product: CCC1(C(C)C)N[SiH2]1
barrier: 78.8 ± 0.6 kcal/mol
reaction energy: +29.6 ± 0.6 kcal/mol

reactant: C/C=C(/[SiH2]N)C(C)C
product: C.C=C/C(=C\C)[SiH2]N
barrier: 84.6 ± 0.6 kcal/mol
reaction energy: +18.5 ± 0.6 kcal/mol